Computed reactions, easiest found (electronic energies, gas phase; relative to the pair in contact; products in contact; from a machine-learned potential, ±0.5 kcal/mol)

{"reactant": "C=[OH+].FC(F)CBr", "reactions_kcal_mol": [{"product": "FC(F)C[OH+]CBr", "reaction_energy": 3.9, "barrier": 47.1}, {"product": "F.F[CH+]CBr.[C-]#[O+].[H][H]", "reaction_energy": 44.9, "barrier": 101.3}]}